Computed barriers and reaction energies (gas phase, electronic energies; products apart; machine-learned potential)

F[C@H:1]1N[C@@H:2]1/C=C\Cl → F/[CH:1]=[NH+]/[CH-:2]/C=C\Cl (ring opening): broken C1–C2; activation energy 36.0 ± 0.5 kcal/mol, ΔE = 20.4 ± 0.5 kcal/mol

F[C@H:1]1[NH:2][C@@H:3]1/C=[CH:4]\Cl → F[C:1](=[NH:2])/[CH:3]=C\[CH2:4]Cl (rearrangement): broken C1–H5, N2–C3; formed C4–H5; activation energy 54.5 ± 2.1 kcal/mol, ΔE = -25.8 ± 0.5 kcal/mol


O[SiH2:3][CH2:2]C=[NH:1] → O[SiH2:3][NH:1]C=[CH2:2] ([1,3] shift of a group): broken C2–Si3; formed N1–Si3; activation energy 28.8 ± 0.3 kcal/mol, ΔE = -11.1 ± 0.3 kcal/mol

O[SiH2:3][CH2:2]C=[NH:1] → C([NH2:1])=[CH2:2].[OH+]=[SiH-:3] (fragmentation): broken C2–Si3, Si3–H4; formed N1–H4; activation energy 52.2 ± 0.4 kcal/mol, ΔE = 50.4 ± 0.4 kcal/mol

O[SiH2][CH2:2]C=[NH:1] → O[SiH2]/[CH:2]=C\[NH2:1] ([1,3] hydrogen shift): broken C2–H3; formed N1–H3; activation energy 60.5 ± 0.4 kcal/mol, ΔE = 1.7 ± 0.3 kcal/mol

O[SiH2:3]C[CH:2]=[NH:1] → O[SiH:3]1C[CH2:2][NH:1]1 (rearrangement): broken Si3–H4; formed N1–Si3, C2–H4; activation energy 63.9 ± 0.4 kcal/mol, ΔE = -16.1 ± 0.3 kcal/mol

C(=[NH:1])[CH2:2][SiH2:3][OH:4] → C(=[NH+:1]/[SiH2:3][O-:4])/[CH3:2] (rearrangement): broken C2–Si3, O4–H5; formed N1–Si3, C2–H5; activation energy 72.2 ± 0.4 kcal/mol, ΔE = 12.8 ± 0.3 kcal/mol

N=C[CH2:1][SiH2:2][OH:3] → N=C[CH3:1].[SiH2:2]=[O:3] (fragmentation): broken C1–Si2, O3–H4; formed C1–H4; activation energy 73.5 ± 0.4 kcal/mol, ΔE = 47.9 ± 0.3 kcal/mol